Computed reactions and their energies (gas phase, electronic energies; products apart; ±0.02 eV)

reactant: COC1=CSCCO1
product: C=C.COC(=O)C=S
reaction energy: +0.63 eV

reactant: COC1=CSCCO1
product: C=CSCC(=O)OC
reaction energy: -0.59 eV

reactant: COC1=CSCCO1
product: C=COC(C=S)OC
reaction energy: +0.99 eV